Calculated reactions, lowest barriers found (gas phase, electronic energies; reactants and products apart)

CO[C@@]1(C)[C@@H]2C[C@@]21N

| product | barrier (kJ/mol) | reaction energy (kJ/mol) | kind |
|---|---|---|---|
| CO/C(C)=C/C[C]N | 110 ± 2 | 6 ± 2 |  |
| CC1=CCC1=N.CO | 170 ± 2 | -43 ± 2 | loss of methanol |
| C=C(N)/C=C(/C)OC | 184 ± 2 | -139 ± 2 |  |
| COC1(C)CCC1=N | 333 ± 2 | -120 ± 2 |  |
| CO[C@]1(C)C(=N)[C@H]1C | 373 ± 2 | -37 ± 2 |  |

---

C=NC1(O)CO1.CC#CCBO

| product | barrier (kJ/mol) | reaction energy (kJ/mol) | kind |
|---|---|---|---|
| CC(=C=CBO)CNC1(O)CO1 | 115 ± 4 | -96 ± 4 | addition |
| CC1=C(CBO)CN=C(O)OC1 | 186 ± 4 | -266 ± 4 |  |

---

C=C(N)C(=C)F.C[SiH](Br)C#N

| product | barrier (kJ/mol) | reaction energy (kJ/mol) | kind |
|---|---|---|---|
| C/C(N)=C(/F)C[Si](C)(Br)C#N | 114 ± 3 | -149 ± 3 | addition |
| C[SiH](Br)C1=NCC(N)=C(F)C1 | 119 ± 3 | -64 ± 3 | [4+2] cycloaddition |
| C[SiH](Br)C1=NCC(F)=C(N)C1 | 119 ± 3 | -64 ± 3 | [4+2] cycloaddition |
| C=C(F)C(=N)CC(=N)[SiH](C)Br | 135 ± 3 | -13 ± 3 | addition |
| C=C(F)C(=N)C/N=C/[SiH](C)Br | 186 ± 3 | 28 ± 3 | addition |
| C/C(N)=C(/F)CC[SiH](Br)C#N | 189 ± 3 | -95 ± 3 | addition |

---

C=CC(=C=O)SS[SiH3]

| product | barrier (kJ/mol) | reaction energy (kJ/mol) | kind |
|---|---|---|---|
| C=C/C(C=O)=[S+]/[SiH2][S-] | 111 ± 3 | 22 ± 2 |  |
| O=C1CC=C1SS[SiH3] | 128 ± 2 | 10 ± 2 | ring closure (ring of 4) |
| C=CC(=S)C(=O)S[SiH3] | 157 ± 9 | -18 ± 2 | [1,3] shift of a group |
| O=C1S/C1=C\CS[SiH3] | 176 ± 9 | 44 ± 2 |  |
| C/C=C1/SS[SiH2]C1=O | 229 ± 2 | -77 ± 2 |  |

---

C=C(S[C@@H]1N=C1CO)[C@@H](C)Br

| product | barrier (kJ/mol) | reaction energy (kJ/mol) | kind |
|---|---|---|---|
| C[C@@H](Br)C(=S)C[C@]1(CO)C=N1 | 123 ± 3 | -11 ± 3 | [3,3] sigmatropic shift |
| C[C@@H](Br)[C@]1(C)S[C@H]2/C(=C/O)N21 | 179 ± 3 | 8 ± 3 |  |
| CC(Br)C(=S)CN1C=C1CO | 186 ± 3 | 139 ± 3 | [3,3] sigmatropic shift |
| C=C(S)C(C)Br.O/C=C1C=N\1 | 256 ± 3 | 155 ± 3 |  |
| C=C(S[C@@H]1C(=N)[C@@H]1O)[C@@H](C)Br | 292 ± 9 | 0 ± 3 |  |

---

CC(O)C1=CCO1

| product | barrier (kJ/mol) | reaction energy (kJ/mol) | kind |
|---|---|---|---|
| C=CC(=O)C(C)O | 114 ± 1 | -121 ± 1 | ring opening |
| C[C@@H]1O[C@@]12CCO2 | 252 ± 1 | 2 ± 1 |  |
| C=CC1=CCO1.O | 294 ± 1 | 47 ± 1 | loss of water |
| C#CC(C)O.C=O | 295 ± 1 | 96 ± 1 | retro-[2+2] cycloaddition |
| C/C=C1/C=CO1.O | 334 ± 1 | 57 ± 1 | loss of water |